Isomers, calculated energies in kcal/mol (gas phase, electronic energies; best shapes found; ±0.6 kcal/mol)

C#C/C(O)=C/N=C\C=C < C#C/C([O-])=C/[NH+]=C/C=C < C#CC(=O)[C@@H]1N[C@H]1C=C
0, 7, 9

---

CC1=C(F)CCCC1F < CC1=CCCC1(F)CF < CC1=C(F)CCC1CF < C[C@@]12[C@H](CF)C[C@@H]1[C@@H]2F
0, 5, 8, 39

---

CCC1COC(C)=[S+]1 < C=C(CC)/[S+]=C(/C)O < CCC1C[S+]1C(C)=O
0, 15, 16

---

CC(=O)CC(=N)SS < CC1CC(SS)=NO1 < CC1CC(=S)N(S)O1 < C=CC/C(=N\O)SS < C=CCC(N=O)SS < CC1C[C]N(SS)O1
0, 34, 47, 48, 64, 79

---

CC(=O)C1(C)CC/C(=C\N)C1 < C=C(C=N)CC(C)(C)C(C)=O < CC1(C)CC2=CNC1(C)OC2
0, 12, 55

---

O=C(O)/N=C\C=N\Cl < O=NC/C=N\C(=O)Cl < O=C1N=CCN(Cl)O1 < O=C=N/C=C\N(O)Cl
0, 35, 39, 43